Easiest reactions found, calculated (gas phase, electronic energies; relative to separate molecules; from a machine-learned potential, ±0.8 kcal/mol)

C=COC.CC(=O)CN=C=O

| product | reaction energy (kcal/mol) | barrier (kcal/mol) |
|---|---|---|
| CO/C=C/C(=O)NCC(C)=O | -23 | 50 |

---

C=COC.O=C=NCc1ccncc1

| product | reaction energy (kcal/mol) | barrier (kcal/mol) |
|---|---|---|
| COCCC(=O)/N=C/c1ccncc1 | -14 | 36 |

---

C=COC.CC(=O)NCN=C=O

| product | reaction energy (kcal/mol) | barrier (kcal/mol) |
|---|---|---|
| COCCC(=O)/N=C/NC(C)=O | -18 | 33 |